Easiest reactions found, calculated (electronic energies, gas phase; reactants and products apart; closed-shell steps only; machine-learned potential)

Reactant: C=CN1O[C@@]1(C=O)[C@@H](C)O
Product: C/C=N\O/C(C=O)=C(/C)O
Barrier: 36.6 ± 0.8 kcal/mol
Reaction energy: -25.0 ± 0.7 kcal/mol

Reactant: C=CN1O[C@@]1(C=O)[C@@H](C)O
Product: C/C=N/O/C(C=O)=C(/C)O
Barrier: 45.0 ± 0.7 kcal/mol
Reaction energy: -25.4 ± 0.7 kcal/mol

* * *

Reactant: C/C=C1/CC2(C)[BH2-][O+]12
Product: C/C=C1/CC(C)BO1
Barrier: 9.1 ± 0.6 kcal/mol
Reaction energy: -63.4 ± 0.6 kcal/mol

Reactant: C/C=C1/CC2(C)[BH2-][O+]12
Product: BOC1(C)C/C1=C/C
Barrier: 48.4 ± 0.6 kcal/mol
Reaction energy: -18.3 ± 0.6 kcal/mol

Reactant: C/C=C1/CC2(C)[BH2-][O+]12
Product: C=CC1=[O+][BH2-]C(C)C1
Barrier: 59.5 ± 0.6 kcal/mol
Reaction energy: -28.3 ± 0.6 kcal/mol

* * *

Reactant: CC(C)C=C=N
Product: C[C@@H]1C[C@H]1C=N
Barrier: 65.3 ± 2.0 kcal/mol
Reaction energy: -0.9 ± 0.4 kcal/mol

Reactant: CC(C)C=C=N
Product: CC(C)=CC#N.[H][H]
Barrier: 65.7 ± 0.4 kcal/mol
Reaction energy: 3.9 ± 0.4 kcal/mol

Reactant: CC(C)C=C=N
Product: CC(C)CC#N
Barrier: 65.9 ± 0.4 kcal/mol
Reaction energy: -27.9 ± 0.4 kcal/mol

Reactant: CC(C)C=C=N
Product: C#CN.C=CC
Barrier: 66.0 ± 0.4 kcal/mol
Reaction energy: 38.6 ± 0.4 kcal/mol

Reactant: CC(C)C=C=N
Product: CC(C)=CC=N
Barrier: 70.0 ± 0.5 kcal/mol
Reaction energy: -10.6 ± 0.4 kcal/mol

Reactant: CC(C)C=C=N
Product: C.C/C=C/C#N
Barrier: 80.3 ± 0.4 kcal/mol
Reaction energy: -7.4 ± 0.4 kcal/mol

Reactant: CC(C)C=C=N
Product: C.C/C=C\C#N
Barrier: 81.9 ± 0.4 kcal/mol
Reaction energy: -7.9 ± 0.4 kcal/mol

Reactant: CC(C)C=C=N
Product: CC(C)C#CN
Barrier: 85.8 ± 0.4 kcal/mol
Reaction energy: 11.6 ± 0.4 kcal/mol

* * *

Reactant: C/C=C(\O)C1=CCO1
Product: C=CC(=O)/C(O)=C/C
Barrier: 24.7 ± 0.3 kcal/mol
Reaction energy: -31.6 ± 0.3 kcal/mol

Reactant: C/C=C(\O)C1=CCO1
Product: C#C/C(O)=C/C.C=O
Barrier: 73.5 ± 2.0 kcal/mol
Reaction energy: 22.8 ± 0.3 kcal/mol

Reactant: C/C=C(\O)C1=CCO1
Product: C=C/C(O)=C1\CCO1
Barrier: 74.2 ± 0.4 kcal/mol
Reaction energy: -3.9 ± 0.3 kcal/mol

Reactant: C/C=C(\O)C1=CCO1
Product: CC/C(O)=C1\C=CO1
Barrier: 80.9 ± 0.3 kcal/mol
Reaction energy: 3.5 ± 0.3 kcal/mol

* * *

Reactant: C=NC(C)C=O
Product: C#N.C/C=C\O
Barrier: 50.4 ± 0.4 kcal/mol
Reaction energy: 9.2 ± 0.4 kcal/mol

Reactant: C=NC(C)C=O
Product: CC1=NCOC1
Barrier: 52.5 ± 0.4 kcal/mol
Reaction energy: -10.8 ± 0.4 kcal/mol

Reactant: C=NC(C)C=O
Product: C=[NH+]/C(C)=C/[O-]
Barrier: 65.5 ± 0.4 kcal/mol
Reaction energy: 11.2 ± 0.5 kcal/mol

Reactant: C=NC(C)C=O
Product: CC1C=NCO1
Barrier: 67.6 ± 0.4 kcal/mol
Reaction energy: -8.2 ± 0.4 kcal/mol

Reactant: C=NC(C)C=O
Product: C=N/C(C)=C/O
Barrier: 69.8 ± 0.4 kcal/mol
Reaction energy: 3.7 ± 0.4 kcal/mol

Reactant: C=NC(C)C=O
Product: CC1=COCN1
Barrier: 70.9 ± 0.4 kcal/mol
Reaction energy: -0.6 ± 0.4 kcal/mol

* * *

Reactant: C/C(=N\O)[C@@]1(O)ON[C@@]1(C)O
Product: CC(=O)C(O)(ON)/C(C)=N/O
Barrier: 40.3 ± 0.8 kcal/mol
Reaction energy: -7.3 ± 0.8 kcal/mol

* * *

Reactant: C#CC1=CS/C1=C(\C)O
Product: C#CC(=C=C(C)O)C=S
Barrier: 41.9 ± 0.6 kcal/mol
Reaction energy: 17.3 ± 0.6 kcal/mol

Reactant: C#CC1=CS/C1=C(\C)O
Product: C#CC1C=[S+]/C1=C(\C)[O-]
Barrier: 55.8 ± 0.7 kcal/mol
Reaction energy: 32.3 ± 0.6 kcal/mol

Reactant: C#CC1=CS/C1=C(\C)O
Product: C#CC1=C(C(=C)O)SC1
Barrier: 79.3 ± 0.6 kcal/mol
Reaction energy: -0.7 ± 0.6 kcal/mol

* * *

Reactant: CC1=C(S)PC1.COCCO
Product: COCCO[C@@]1(C)CP[C@@H]1S
Barrier: 54.3 ± 0.8 kcal/mol
Reaction energy: -13.6 ± 0.8 kcal/mol

Reactant: CC1=C(S)PC1.COCCO
Product: COCCO[C@@]1(S)PC[C@@H]1C
Barrier: 56.5 ± 0.8 kcal/mol
Reaction energy: -12.7 ± 0.8 kcal/mol

* * *

Reactant: S=NC1CC(=CBr)C1
Product: C=C1CC=NSC1Br
Barrier: 22.5 ± 2.1 kcal/mol
Reaction energy: -41.6 ± 2.1 kcal/mol

* * *

Reactant: O[C@@H]1NC[C@H]1F
Product: NCC(F)C=O
Barrier: 39.8 ± 0.5 kcal/mol
Reaction energy: -10.4 ± 0.4 kcal/mol

Reactant: O[C@@H]1NC[C@H]1F
Product: FC1C=NC1.O
Barrier: 63.0 ± 0.4 kcal/mol
Reaction energy: 18.2 ± 0.4 kcal/mol

Reactant: O[C@@H]1NC[C@H]1F
Product: C=N.O/C=C\F
Barrier: 66.7 ± 2.0 kcal/mol
Reaction energy: 21.5 ± 0.4 kcal/mol

Reactant: O[C@@H]1NC[C@H]1F
Product: FC1=CNC1.O
Barrier: 71.8 ± 0.4 kcal/mol
Reaction energy: 27.5 ± 0.4 kcal/mol

Reactant: O[C@@H]1NC[C@H]1F
Product: F.OC1C=CN1
Barrier: 77.8 ± 0.4 kcal/mol
Reaction energy: 19.3 ± 0.4 kcal/mol

Reactant: O[C@@H]1NC[C@H]1F
Product: F.OC1=CCN1
Barrier: 78.2 ± 0.4 kcal/mol
Reaction energy: 17.0 ± 0.4 kcal/mol

Reactant: O[C@@H]1NC[C@H]1F
Product: O[C@@H]1N[C@H]1CF
Barrier: 79.8 ± 0.4 kcal/mol
Reaction energy: 6.8 ± 0.4 kcal/mol

Reactant: O[C@@H]1NC[C@H]1F
Product: O=CNCCF
Barrier: 81.4 ± 0.4 kcal/mol
Reaction energy: -26.4 ± 0.4 kcal/mol

* * *

Reactant: C#CN(C)C(O)OC
Product: C=C=NC.COC=O
Barrier: 31.5 ± 0.6 kcal/mol
Reaction energy: -15.0 ± 0.6 kcal/mol

Reactant: C#CN(C)C(O)OC
Product: C#CN(C)C=O.CO
Barrier: 38.2 ± 0.6 kcal/mol
Reaction energy: 1.0 ± 0.6 kcal/mol

Reactant: C#CN(C)C(O)OC
Product: C#CNC.COC=O
Barrier: 43.1 ± 0.6 kcal/mol
Reaction energy: 0.9 ± 0.6 kcal/mol

* * *

Reactant: C=CS[C@@]1(O)C[C@H]1F
Product: CC=S.O=C1CC1F
Barrier: 39.3 ± 0.6 kcal/mol
Reaction energy: 27.7 ± 0.6 kcal/mol

Reactant: C=CS[C@@]1(O)C[C@H]1F
Product: C=C(O)C(F)CC=S
Barrier: 52.1 ± 0.6 kcal/mol
Reaction energy: -16.9 ± 0.6 kcal/mol

Reactant: C=CS[C@@]1(O)C[C@H]1F
Product: C=CSC1=CC1F.O
Barrier: 77.2 ± 0.6 kcal/mol
Reaction energy: 25.7 ± 0.6 kcal/mol